Loss of ammonia, calculated (electronic energies, gas phase; products apart; closed-shell steps only)

(barrier, reaction energy; eV)
N[C@H]1CC=C[C@@](N)(O)O1 → N.NC1C=CC=C(O)O1: 2.33 ± 0.03, 0.68 ± 0.03
C[C@H](O)[C@@H](CC(N)=O)SP → C[C@H](O)[C@@H](C=C=O)SP.N: 3.46 ± 0.03, 1.64 ± 0.03
CC(N)(N)CCN → C/C(N)=C/CN.N: 3.29 ± 0.02, 0.52 ± 0.02
CC[C@H](C=O)[C@H](C)CN → C=C(C)C(C=O)CC.N: 3.14 ± 0.03, 0.54 ± 0.03
CC1(C)/C(=N/CON)C1Cl → CC1(C)/C(=N/C=O)C1Cl.N: 2.62 ± 0.09, -1.56 ± 0.03
CCC1(CNN)OCO1 → CCC1(C=N)OCO1.N: 2.61 ± 0.03, -0.42 ± 0.03
C[C@H](N)C1=C[C@@H](O)C1=O → C/C=C1/C=C(O)C1=O.N: 3.03 ± 0.03, 0.40 ± 0.03
C=C=NC(C=N)C(N)N → C=C=NC(C=N)C=N.N: 2.59 ± 0.03, 0.76 ± 0.03
C/C(N)=C(\F)CSN → C/C(N)=C(\F)C=S.N: 2.45 ± 0.02, -0.09 ± 0.02
CCC(C)(CN)CCSN → CCC(C)(CN)CC=S.N: 2.57 ± 0.03, 0.37 ± 0.03
C=[B-](C#[O+])C(N)O → C=[B-](C#[O+])C=O.N: 1.70 ± 0.02, 0.38 ± 0.02
CCC(C)(N)/C(C)=C\Cl → C=C(CC)/C(C)=C\Cl.N: 3.02 ± 0.03, 0.58 ± 0.03